Isomers by computed energy, kcal/mol (gas phase, no zero-point energy; best shapes found)

C=CC1=C(C)C(S)=C(F)CO1  0.0
C=C=C1OCC(F)C(S)=C1C  14.5 ± 0.8
C=C=C(O)/C(C)=C(/S)C(=C)F  29.5 ± 0.8

CC1=C(S)C(=O)C1  0.0
CC1CC(=O)C1=S  5.1 ± 0.5
C=C1CC(O)=C1S  15.4 ± 0.5
CC1=C([S-])C(=[OH+])C1  27.2 ± 0.5
CC1=C(S)C(O)=C1  49.5 ± 0.5

CCC(=O)C(C)N=N  0.0
C/C=C(O)\C(C)=N/N  3.4 ± 0.6
CC/C(O)=C(/C)N=N  3.7 ± 0.6

CC1=CC(F)(C(C)C)NC1  0.0
CC1=C(F)C(C(C)C)NC1  11.0 ± 0.7
C/C(=C\F)C/N=C/C(C)C  22.6 ± 0.7
C/C(=C\F)C/N=C\C(C)C  26.5 ± 0.7
CC1=C(F)C(C(C)C)[NH2+][CH-]1  63.5 ± 0.8

O=C1CN=C(S)O1  0.0
O=C1C=NC(S)O1  7.2 ± 0.5
O=CN1CC(=O)S1  20.4 ± 0.5
O=C1CN=CSO1  22.2 ± 0.5
O=C1CN2SC2O1  25.2 ± 0.5

C[C@H]1CO[C@](C)(O)C1  0.0
CC(=O)CC(C)CO  4.2 ± 0.3
C=C(C)CC(C)(O)O  6.3 ± 0.3
C/C(O)=C/C(C)CO  14.2 ± 0.3
C=C(O)CC(C)CO  16.7 ± 0.3